Calculated reaction path (electronic energies, gas phase; ±2 kJ/mol)

C1=CC2(C1)CCC2 → C=CC=C1CCC1 (ring opening)

17
reactant, positions in Å
C -1.747 -0.970 1.034
C -0.428 -1.194 0.954
C -0.168 0.010 0.076
C -1.700 0.271 0.165
C 0.604 -0.186 -1.247
C 1.853 0.391 -0.545
C 0.912 1.027 0.502
H -2.558 -1.483 1.530
H 0.228 -1.953 1.360
H -2.224 0.203 -0.788
H -1.966 1.206 0.659
H 0.655 -1.194 -1.654
H 0.232 0.494 -2.013
H 2.460 -0.399 -0.104
H 2.497 1.053 -1.118
H 0.625 2.039 0.211
H 1.219 1.025 1.546

17
transition state, 151 kJ/mol above the reactant
C -1.708 -0.713 1.223
C -0.607 -1.267 0.618
C -0.046 -0.196 -0.137
C -2.012 0.431 0.431
C 0.901 -0.329 -1.323
C 1.960 0.425 -0.478
C 0.814 0.948 0.421
H -2.204 -1.009 2.139
H -0.261 -2.293 0.613
H -2.252 0.275 -0.608
H -2.397 1.356 0.856
H 1.121 -1.341 -1.662
H 0.574 0.270 -2.173
H 2.603 -0.271 0.057
H 2.572 1.166 -0.990
H 0.480 1.927 0.085
H 0.954 0.960 1.500

17
product, -39 kJ/mol relative to the reactant
C -1.830 -0.539 1.191
C -0.902 -1.057 0.186
C 0.112 -0.376 -0.354
C -2.127 0.750 1.398
C 1.242 -0.774 -1.278
C 2.063 0.393 -0.665
C 0.747 0.970 -0.079
H -2.315 -1.282 1.813
H -1.030 -2.092 -0.111
H -1.713 1.537 0.782
H -2.811 1.039 2.180
H 1.634 -1.784 -1.184
H 0.997 -0.583 -2.325
H 2.728 0.043 0.122
H 2.618 1.023 -1.354
H 0.333 1.761 -0.706
H 0.746 1.309 0.957

Changing bonds at start, saddle and product (Å; atoms numbered as listed): C3–C4 1.56, 2.14, 3.06


C=C(C=N)COC(=C)N → C=C(C=N)CCC(N)=O ([3,3] sigmatropic shift)

19
reactant, positions in Å
C 0.175 1.573 1.024
C 0.991 0.742 0.363
C 1.891 1.274 -0.665
N 2.737 0.528 -1.262
C 0.972 -0.737 0.602
O 0.103 -1.392 -0.342
C -1.225 -1.116 -0.209
C -1.924 -0.630 -1.235
N -1.730 -1.378 1.071
H 0.169 2.634 0.806
H -0.503 1.206 1.780
H 1.791 2.344 -0.870
H 3.276 1.070 -1.933
H 1.950 -1.168 0.415
H 0.652 -0.950 1.620
H -1.413 -0.351 -2.142
H -2.996 -0.530 -1.174
H -2.732 -1.286 1.110
H -1.445 -2.287 1.409

19
transition state, 83 kJ/mol above the reactant
C -0.227 1.223 0.510
C 0.999 0.622 0.255
C 1.848 1.147 -0.808
N 2.896 0.538 -1.219
C 1.161 -0.723 0.685
O 0.025 -1.606 -0.251
C -1.157 -1.117 -0.036
C -1.554 0.054 -0.665
N -1.808 -1.577 1.098
H -0.436 2.201 0.094
H -0.755 0.986 1.426
H 1.533 2.113 -1.218
H 3.348 1.071 -1.955
H 2.074 -1.219 0.392
H 0.794 -0.972 1.674
H -1.096 0.284 -1.612
H -2.550 0.444 -0.490
H -2.797 -1.400 1.144
H -1.558 -2.520 1.345

19
product, -131 kJ/mol relative to the reactant
C -0.442 0.961 0.405
C 0.995 0.522 0.341
C 1.754 0.927 -0.861
N 3.016 0.767 -0.955
C 1.565 -0.219 1.295
O -0.802 -2.044 -1.205
C -1.301 -1.282 -0.402
C -1.332 0.217 -0.604
N -1.835 -1.720 0.776
H -0.513 2.031 0.198
H -0.816 0.805 1.417
H 1.164 1.383 -1.662
H 3.347 1.103 -1.856
H 2.595 -0.531 1.197
H 1.011 -0.516 2.174
H -0.996 0.396 -1.622
H -2.359 0.578 -0.519
H -2.401 -1.118 1.342
H -1.911 -2.711 0.910

Bond lengths, start to saddle to product (Å; atoms in order): C5–O6 1.44, 1.72, 3.90; C1–C8 3.79, 2.12, 1.54


N=C1COC(N)(N)O1 → N=C(O)COC(=N)N

15
reactant, positions in Å
N -1.568 -0.479 2.153
C -0.969 -0.157 1.095
C -1.611 0.268 -0.199
O -0.532 0.838 -0.926
C 0.609 0.163 -0.498
N 0.718 -1.121 -1.128
N 1.714 1.015 -0.721
O 0.380 -0.108 0.906
H -0.907 -0.744 2.879
H -2.026 -0.597 -0.717
H -2.376 1.021 -0.048
H 1.065 -1.014 -2.071
H 1.336 -1.724 -0.604
H 1.588 1.894 -0.239
H 2.573 0.579 -0.419

15
transition state, 93 kJ/mol above the reactant
N -1.573 -0.617 2.376
C -0.751 -0.353 1.417
C -1.457 0.075 0.122
O -0.535 0.902 -0.638
C 0.600 0.385 -0.970
N 0.768 -0.921 -1.263
N 1.527 1.273 -1.319
O 0.518 -0.420 1.306
H -1.041 -0.963 3.171
H -1.739 -0.782 -0.489
H -2.317 0.706 0.302
H 1.705 -1.161 -1.545
H 0.456 -1.500 -0.491
H 1.354 2.230 -1.071
H 2.477 0.981 -1.441

15
product, -13 kJ/mol relative to the reactant
N -1.675 -0.491 2.411
C -0.902 -0.655 1.420
C -1.287 -0.049 0.095
O -0.345 0.930 -0.382
C 0.719 0.485 -1.059
N 1.050 -0.749 -1.054
N 1.316 1.514 -1.732
O 0.230 -1.375 1.453
H -1.309 -1.000 3.215
H -1.396 -0.826 -0.660
H -2.214 0.493 0.232
H 1.849 -0.931 -1.646
H 0.638 -1.358 0.557
H 1.025 2.434 -1.456
H 2.295 1.412 -1.928

Changing bonds at start, saddle and product (Å; atoms numbered as listed): C5–O8 1.45, 2.42, 3.16; N6–H13 1.01, 1.01, 1.77; O8–H13 2.41, 2.10, 0.98